Lowest calculated barriers found (electronic energies, gas phase; reactants and products apart; closed-shell steps only)

product, barrier, reaction energy (kcal/mol)

Start: C=C/C(C=S)=C/NC
C=CC(=C/S)/C=N/C	9.3 ± 0.6	+7.1 ± 0.6  ([1,5] hydrogen shift)
C=CC1=CSC1NC	27.6 ± 0.6	+12.1 ± 0.6  (ring closure (ring of 4))
C=C/C(C=N)=C/SC	69.3 ± 0.6	+6.4 ± 0.6  ([1,5] shift of a group)

Start: S=C(Cl)C1CS1
ClC1=CCSS1	40.3 ± 2.0	-10.4 ± 0.4  ([1,3] shift of a group)
S=C/C=C(\S)Cl	48.5 ± 2.0	+2.6 ± 0.4
Cl[C@]12SC[C@H]1S2	49.4 ± 0.4	+9.4 ± 0.4
C=[S+]/C=C(\[S-])Cl	49.4 ± 0.5	+23.1 ± 0.5  (ring opening)
Cl.S=C=C1CS1	51.9 ± 0.5	+32.0 ± 0.5  (loss of hydrogen chloride)
S=CCC(=S)Cl	54.7 ± 0.4	+3.6 ± 0.4
C=C(S)C(=S)Cl	61.7 ± 2.0	+1.2 ± 0.4
S/C(Cl)=C1\CS1	63.6 ± 0.4	+12.9 ± 0.4  ([1,3] hydrogen shift)

Start: O=C(/C=C/C1CCO1)N=S
C#CC1CCO1.O=C=NS	44.8 ± 2.1	+15.7 ± 2.1
C=C/C=C/C(=O)N=S.C=O	51.2 ± 2.1	+7.5 ± 2.1  (retro-[2+2] cycloaddition)
C=C.O=C/C=C/C(=O)N=S	63.2 ± 2.1	+7.5 ± 2.1  (retro-[2+2] cycloaddition)

Start: O[C@]12C[C@@]1(Br)CO2
C=C(Br)CC(=O)O	21.7 ± 0.5	-51.9 ± 0.5
C=C1COC1(O)Br	26.2 ± 0.5	-15.7 ± 0.5
O=C1CC1(Br)CO	49.6 ± 0.5	-6.8 ± 0.5

Start: C=C1N=CC1O.C=NC#CCl
C=NC1=C(Cl)[C@H]2N=C(C1)[C@H]2O	21.6 ± 0.8	-32.6 ± 0.8  ([4+2] cycloaddition)
C=NC1=C(Cl)CC2=N[C@H]1[C@H]2O	30.2 ± 0.8	-27.2 ± 0.8  ([4+2] cycloaddition)
C=C1N=CC1(O)C(Cl)=C=NC	45.6 ± 2.1	-41.6 ± 0.8  (addition)

Start: CN(C#CF)C1CCC1
CN1[C][C@H](F)[C@H]2CC[C@H]21	42.0 ± 0.7	-28.4 ± 0.6
C=[N+](/[C-]=C/F)C1CCC1	45.7 ± 0.6	+5.6 ± 0.6  ([1,4] hydrogen shift)
C1=CCC1.CNC#CF	79.1 ± 0.6	+26.7 ± 0.6

Start: C/C=C(\C=S)ONCCC
CCC(=O)C=S.CCC=N	29.9 ± 0.7	-30.2 ± 0.7

Start: CSC1(N=S)C=C(C)C1
C=S.CC1=C/C(=N/S)C1	25.9 ± 2.1	+8.6 ± 2.1
CSC1=NSCC(C)=C1	27.9 ± 2.1	-50.8 ± 2.1  ([1,3] shift of a group)
C=C(C)/C=C(/N=S)SC	33.4 ± 2.1	-7.5 ± 2.1  (ring opening)
CS[C@]12C=C(C)[C@H]1N2S	43.2 ± 2.1	+17.6 ± 2.1
C=S.CC1C=C(N=S)C1	45.8 ± 2.1	+25.1 ± 2.1

Start: CPO/C=C\N(C)C
CPC(C=O)N(C)C	46.0 ± 0.6	-0.1 ± 0.6  ([1,3] shift of a group)
CPOC[C]N(C)C	58.5 ± 0.6	+31.2 ± 0.6  ([1,2] hydrogen shift)

Start: CO[C@H]1[C@@H](C)[C@@H](C)N1C
C/C=C\C.C/N=C/OC	67.5 ± 2.1	+7.7 ± 0.6  (retro-[2+2] cycloaddition)
C/N=C(\C)C(C)COC	70.3 ± 0.7	-6.3 ± 0.6

Start: CC1=N[C@H](O)[C@@H]1C
C/C=C(C)\N=C\O	28.8 ± 0.5	-11.4 ± 0.5  (ring opening)
C/C=C(C)/N=C\O	41.4 ± 0.5	-9.8 ± 0.5  (ring opening)
CC(=N)C(C)C=O	54.5 ± 0.5	-13.3 ± 0.5
C/C=C\O.CC#N	66.6 ± 0.5	0.0 ± 0.5  (retro-[2+2] cycloaddition)
C=C1N[C@H](O)[C@@H]1C	75.8 ± 0.5	+2.3 ± 0.5  ([1,3] hydrogen shift)

Start: C[C@]1(N)O[SiH2]C(=O)[C@H]1O
CC(=N)O[SiH2]/C(O)=C/O	33.9 ± 0.7	-2.4 ± 0.6
CC(=N)C(O)C(=O)[SiH2]O	38.8 ± 0.6	+0.6 ± 0.6
CC(N)(C=O)O[SiH2]C=O	69.7 ± 0.6	+14.2 ± 0.6
CC1(N)O[SiH2]C(O)=C1O	87.5 ± 0.6	-2.2 ± 0.6  ([1,3] hydrogen shift)